Calculated reactions and barriers (gas phase, no zero-point energy; products apart; closed-shell steps only; from a machine-learned potential)

CC(=O)[NH:3]/C=C(/C1CC1)[O:1][C:2](F)(F)F → CC(=O)/[N:3]=C/C(C1CC1)=[O:1].F[CH:2](F)F (fragmentation): broken O1–C2, N3–H4; formed C2–H4; reaction energy 82 ± 4 kJ/mol, activation energy 312 ± 9 kJ/mol

O=[C:2]([NH:1]/C=C(\OC(F)(F)F)C1CC1)[CH3:3] → O=[C:2]=[N:1]/C=C(\OC(F)(F)F)C1CC1.[CH4:3] (loss of methane): broken N1–H4, C2–C3; formed C3–H4; reaction energy 84 ± 4 kJ/mol, activation energy 369 ± 4 kJ/mol